Lowest calculated barriers found (gas phase, no zero-point energy; reactants and products apart; from a machine-learned potential)

reaction, reaction energy, barrier (kcal/mol)
COCC(C)Cl.FC1=CB1>>C=C(F)BCC(Cl)COC  -33.1 ± 0.7  44.8 ± 0.8
COCC(C)Cl.FC1=CB1>>C=C(F)B[C@@H](OC)[C@@H](C)Cl  -29.1 ± 0.7  45.5 ± 0.7
COCC(C)Cl.FC1=CB1>>COCC(C)/C(F)=C\BCl  -65.0 ± 0.7  53.2 ± 0.7
C=NC[C@@]([SiH3])(CC)[C@@H]1CN1>>C=NCC([SiH3])(/C=[NH+]/[CH2-])CC  19.8 ± 0.7  46.7 ± 0.7
C=NC[C@@]([SiH3])(CC)[C@@H]1CN1>>C=NCC([SiH3])(CC)C(C)=N  -20.1 ± 0.7  63.4 ± 2.1
C=NC[C@@]([SiH3])(CC)[C@@H]1CN1>>C=NCC([SiH3])(CC)CC=N  -13.9 ± 0.7  63.5 ± 2.1
B[C@@H](O)[C@@H](C)/C(=C\C)OC>>BCO.C=C/C(=C/C)OC  24.7 ± 0.7  52.1 ± 0.7
CN[C@@]1(C)CO[C@@H](C)O1>>C/N=C(\C)COC(C)O  7.8 ± 0.6  44.3 ± 0.6
CN[C@@]1(C)CO[C@@H](C)O1>>C.C/N=C1/COC(C)O1  9.1 ± 0.6  94.1 ± 0.6
CN[C@@]1(C)CO[C@@H](C)O1>>C/N=C(/C)OC(C)OC  10.7 ± 0.6  95.9 ± 0.6
CN[C@@]1(C)CO[C@@H](C)O1>>C.C/N=C1\COC(C)O1  12.3 ± 0.6  101.6 ± 0.7
CCC/C(C)=C/SNO>>CCCC(C)/C=[S+]\N[O-]  28.2 ± 0.6  35.3 ± 0.6
C=NN(CO)/C(O)=N\O>>C/N=N/CO.O=C=NO  17.3 ± 0.6  39.7 ± 0.6
C=NN(CO)/C(O)=N\O>>C#N.OC/N=C(\O)NO  -16.2 ± 0.6  43.6 ± 0.7
C=NN(CO)/C(O)=N\O>>C=N.O=N/C(O)=N/CO  18.0 ± 0.7  55.3 ± 2.1
C=NN(CO)/C(O)=N\O>>N#CO.OC/N=N/CO  -10.8 ± 0.6  56.6 ± 2.1
C=NN(CO)/C(O)=N\O>>C/N=N\C(O)=N/O.C=O  28.6 ± 0.6  58.0 ± 0.6
C=NN(CO)/C(O)=N\O>>O=NC1(O)CNN1CO  27.4 ± 0.6  60.4 ± 0.7